Isomers, calculated energies in kcal/mol (electronic energies, gas phase; best shapes found; from a machine-learned potential, ±0.6 kcal/mol)

C/C=C/N(C)OC(C)=O  0.0
C=NOC(C)(O)/C=C/C  7.8
C=NOC(C)(O)/C=C\C  10.0
C=CC(C(C)=O)N(C)O  11.6
C=C[C@@H]1N(C)O[C@]1(C)O  20.5
C=CC(C(C)=O)[NH+](C)[O-]  27.4

---

C=C/C(C)=N\OC=N  0.0
CC1=NO[C@@H]2C[C@H]1N2  3.3
C/C(=C/CC=N)N=O  12.9
C=C1NO[C@@H]2C[C@H]1N2  17.2
C/C(=N/O)C1C=CN1  17.4
C[C@H](N=O)[C@H]1CC=N1  25.7